Lowest calculated barriers found (gas phase, no zero-point energy; relative to the pair in contact; products in contact; closed-shell steps only; from a machine-learned potential)

reaction, barrier, reaction energy (kcal/mol)
COOC.C[S-]>>COCO.C[S-]  11.8 ± 0.4  -74.8 ± 0.4
COOC.C[S-]>>COSC.C[O-]  12.3 ± 0.5  -21.2 ± 0.4
COOC.C[S-]>>CO[O-].CSC  26.8 ± 0.4  3.7 ± 0.4
CC#CCOOC.C[S-]>>C/[C-]=C(/COOC)SC  11.1 ± 0.6  6.7 ± 0.6
CC#CCOOC.C[S-]>>COOC/[C-]=C(/C)SC  11.5 ± 0.6  4.9 ± 0.6
CC#CCOOC.C[S-]>>CC#CCOSC.C[O-]  13.3 ± 0.7  -24.0 ± 0.6
COOC.C[O-]>>CO.COC[O-]  3.8 ± 0.2  -86.2 ± 0.2
COOC.C[O-]>>COC.CO[O-]  18.5 ± 0.3  -4.7 ± 0.2
C=[O+]C.COOCOC(F)(F)F>>COC[OH+]C.O=COC(F)(F)F  29.1 ± 0.8  -77.9 ± 0.8
C=[O+]C.COOCOC(F)(F)F>>C=O.C=[O+]OC.COC(F)(F)F  57.0 ± 0.8  15.1 ± 0.8
C=[O+]C.COOCOC(F)(F)F>>C=O.C=[O+]OC.CF.O=C(F)F  58.9 ± 0.9  25.8 ± 0.8
C#CCOOC.C=[O+]C>>C#CC[O+](C)OC.C=O  9.8 ± 0.4  -5.7 ± 0.4
C=[O+]C.COOCC(F)F>>COC[O+](CO)CC(F)F  36.4 ± 0.7  -63.3 ± 0.7
C=[O+]C.COOCC(F)F>>C=O.COOCC(F)[F+]C  43.1 ± 0.7  41.8 ± 0.7
C=[O+]C.COOCC(F)F>>C=O.CO[O+](C)CC(F)F  51.4 ± 0.7  9.2 ± 0.7
C=[O+]C.COOCC(F)F>>C=O.C[O+](C)OCC(F)F  55.1 ± 0.7  8.6 ± 0.7
COOC.O=N[O-]>>COCO.O=N[O-]  24.8 ± 0.5  -68.3 ± 0.5
COOC.O=N[O-]>>C=O.CO.O=N[O-]  30.5 ± 0.5  -60.1 ± 0.5
COOC.O=N[O-]>>CON=O.CO[O-]  37.9 ± 0.5  29.8 ± 0.5
COOC.O=[N+]=O>>COO[N+](=O)OC  49.4 ± 0.5  5.5 ± 0.5